Easiest calculated reactions found for FCc1ccccc1, by partner (gas phase, electronic energies; relative to the pair in contact; products in contact; ±0.03 eV)

| partner | products | barrier (eV) | reaction energy (eV) |
|---|---|---|---|
| protonated formaldehyde | C=O.F.[CH2+]c1ccccc1 | 0.28 | 0.05 |
| methoxymethyl cation | COCF.[CH2+]c1ccccc1 | 0.32 | 0.03 |
| nitronium | O=[N+]1O[C@@]2(CF)C=C[C@@H]1C=C2 | 0.34 | 0.11 |
| hydroxide | F[CH-]c1ccccc1.O | 0.36 | 0.12 |
| methaniminium | FC[C@@]12C=C[C@@H](C=C1)C[NH2+]2 | 1.08 | 0.47 |